Calculated relative energies of isomers, kJ/mol (electronic energies, gas phase; best shapes found; ±3 kJ/mol)

isomer,energy
C[C@H]1CC(=S)[C@](O)([C@H](C)O)O1,0
C[C@H](O)CC(=S)C(=O)[C@H](C)O,27
C[C@H](O)C[C@@]1([C@H](C)O)SC1=O,37
C[C@H]1C[C@@](S)(C(=O)[C@H](C)O)O1,60